Substitution at carbon, calculated (gas phase, no zero-point energy; relative to separate molecules; products apart, ions in contact; closed-shell steps only; from a machine-learned potential, ±3 kJ/mol)

(barrier, reaction energy; kJ/mol)
C=[N+]=[N-].COCOC → N#N.[CH2-][O+](C)COC: 128, 85
C=[N+]=[N-].COCOCC(N)=O → N#N.[CH2-][O+](C)COCC(N)=O: 128, 93
C=CN(C)C.COCOCCC#N → COC[O-].C[N+](C)=CCCCC#N: 250, 78
C=[N+](C)[O-].COCOCCC#N → C=N[O-].C[O+](C)COCCC#N: 354, 238
C=[N+](C)[O-].COCOC[SiH3] → C=N[O-].C[O+](C)COC[SiH3]: 359, 216
C=[N+](C)[O-].COCOCCC#N → C=N[O-].COC[O+](C)CCC#N: 376, 239